Calculated start, saddle point and product (electronic energies, gas phase; ±0.5 kcal/mol)

C/C(=C/S)C(=O)O → CC(C=S)=C(O)O ([1,5] hydrogen shift)

13
reactant, positions in Å
C 0.7 0.4 -1.4
C 0.1 -0.2 -0.2
C 0.2 -1.5 0.1
S -0.3 -2.5 1.4
C -0.6 0.7 0.8
O -1.1 0.4 1.8
O -0.6 2.0 0.4
H -0.0 0.9 -2.0
H 1.5 1.2 -1.1
H 1.2 -0.4 -2.0
H 0.8 -2.1 -0.7
H -0.9 -1.6 2.0
H -1.1 2.4 1.0

13
transition state, 8.8 kcal/mol above the reactant
C 0.7 0.4 -1.4
C 0.2 -0.2 -0.2
C 0.3 -1.6 0.1
S -0.3 -2.5 1.4
C -0.5 0.6 0.8
O -1.1 0.2 1.8
O -0.6 1.9 0.5
H -0.0 0.9 -2.0
H 1.5 1.2 -1.1
H 1.2 -0.3 -2.0
H 0.8 -2.2 -0.7
H -0.9 -1.0 1.9
H -1.1 2.3 1.2

13
product, 8.0 kcal/mol relative to the reactant
C 0.7 0.4 -1.4
C 0.2 -0.2 -0.2
C 0.3 -1.6 0.0
S -0.3 -2.5 1.3
C -0.5 0.6 0.7
O -1.1 0.2 1.8
O -0.6 1.9 0.5
H -0.0 0.9 -2.0
H 1.5 1.2 -1.1
H 1.2 -0.3 -2.0
H 0.8 -2.2 -0.7
H -1.0 -0.9 1.9
H -1.1 2.3 1.2

Changing bonds at start, saddle and product (Å; atoms numbered as listed): S4–H12 1.34, 1.64, 1.88; O6–H12 1.94, 1.17, 1.03


CCSN=C=CN → CC=S.N#CCN

15
reactant, positions in Å
C -0.3 -2.1 -0.3
C -0.6 -1.0 -1.3
S 0.8 -0.4 -2.2
N 1.6 0.7 -1.1
C 1.1 1.0 0.0
C 0.7 1.3 1.2
N -0.1 2.5 1.5
H 0.2 -2.9 -0.7
H 0.4 -1.7 0.5
H -1.2 -2.4 0.3
H -1.2 -1.4 -2.1
H -1.1 -0.1 -0.9
H 1.0 0.8 2.1
H -0.4 3.0 0.6
H -0.9 2.3 2.0

15
transition state, 20.8 kcal/mol above the reactant
C -0.1 -2.2 -0.1
C -0.2 -0.9 -0.9
S 1.1 -0.5 -2.1
N 2.2 1.2 -0.7
C 1.4 1.4 0.2
C 0.2 1.2 0.9
N -0.8 2.2 0.8
H -0.3 -3.0 -0.8
H 0.9 -2.3 0.3
H -0.8 -2.2 0.7
H -1.2 -0.6 -1.3
H -0.1 0.0 -0.1
H 0.3 0.7 1.8
H -0.9 2.6 -0.2
H -1.7 1.9 1.2

15
product, -15.4 kcal/mol relative to the reactant
C -0.6 -3.3 -1.1
C -0.7 -1.8 -0.9
S 0.6 -0.8 -0.7
N 2.9 2.5 0.0
C 1.9 2.4 0.6
C 0.6 2.2 1.3
N -0.5 2.5 0.4
H -1.0 -3.6 -2.0
H 0.4 -3.6 -1.0
H -1.2 -3.8 -0.3
H -1.7 -1.4 -1.0
H 0.6 1.2 1.7
H 0.6 2.9 2.2
H -0.5 1.8 -0.3
H -1.4 2.4 0.9

Bond lengths, start to saddle to product (Å; atoms in order): C2–H12 1.09, 1.24, 4.15; S3–N4 1.71, 2.50, 4.13; C6–H12 3.12, 1.53, 1.10


CNC(C)(C)C(N)(F)F → CNC(C)(C)C(=N)F.F (loss of hydrogen fluoride)

21
reactant, positions in Å
C -2.0 -1.0 0.2
N -1.2 0.1 -0.5
C 0.2 0.1 -0.5
C 0.7 1.3 -1.2
C 0.8 -1.2 -1.1
C 0.8 0.2 1.0
N 0.2 1.2 1.7
F 2.1 0.4 1.0
F 0.6 -1.1 1.6
H -1.8 -1.0 1.3
H -3.0 -0.8 -0.1
H -1.7 -2.0 -0.2
H -1.6 1.0 -0.3
H 0.3 1.2 -2.3
H 0.3 2.2 -0.8
H 1.8 1.4 -1.2
H 0.5 -1.2 -2.2
H 1.9 -1.2 -1.1
H 0.5 -2.1 -0.6
H -0.8 1.0 1.9
H 0.6 1.3 2.6

21
transition state, 48.9 kcal/mol above the reactant
C -1.9 -0.9 0.2
N -1.2 0.2 -0.6
C 0.2 0.2 -0.5
C 0.7 1.3 -1.4
C 0.8 -1.1 -1.0
C 0.8 0.5 0.9
N 0.1 1.1 1.9
F 2.1 0.4 1.0
F 0.6 -1.2 2.2
H -1.5 -1.1 1.2
H -3.0 -0.7 0.2
H -1.8 -1.8 -0.4
H -1.6 1.1 -0.4
H 0.4 1.1 -2.4
H 0.3 2.3 -1.1
H 1.8 1.4 -1.4
H 0.4 -1.4 -1.9
H 1.9 -1.1 -1.1
H 0.6 -1.9 -0.3
H -0.9 1.1 1.7
H 0.4 0.3 2.6

21
product, 5.3 kcal/mol relative to the reactant
C -2.0 -1.0 -0.2
N -1.2 0.1 -0.7
C 0.2 0.1 -0.6
C 0.7 1.4 -1.4
C 0.8 -1.1 -1.3
C 0.7 0.2 0.8
N 0.1 0.5 1.9
F 2.0 0.0 0.9
F 0.9 0.7 4.4
H -1.7 -1.3 0.8
H -3.0 -0.8 -0.2
H -1.8 -1.9 -0.9
H -1.6 1.0 -0.4
H 0.5 1.3 -2.4
H 0.3 2.3 -0.9
H 1.8 1.5 -1.3
H 0.4 -1.2 -2.3
H 1.9 -1.0 -1.4
H 0.5 -2.0 -0.7
H -0.9 0.6 1.7
H 0.7 0.6 3.5

Bond lengths, start to saddle to product (Å; atoms in order): C6–F9 1.38, 2.15, 3.63; N7–H21 1.01, 1.10, 1.75; F9–H21 2.55, 1.50, 0.94